Calculated relative energies of isomers, kcal/mol (gas phase, no zero-point energy; best shapes found; from a machine-learned potential)

CB1C[C@@H](Br)[C@H](C)ON1 < CCC(Br)CN1OB1C < CCC(Br)CB1ON1C < CCC(Br)CB(C)N=O
0.0, 12.0 ± 2.1, 16.8 ± 2.1, 38.3 ± 2.1

OCC/C=C\C#CN=C=S < C=CC(O)CC#CN=C=S < OC/C=C/CC#CN=C=S < S=C=NC#CCC1CCO1 < S=CN=C=C1CC12CCO2
0.0, 2.3 ± 0.7, 4.4 ± 0.7, 11.3 ± 0.7, 41.6 ± 0.8

CC#C/C(C)=C(/N)[O-] < [CH2-]C#CC(C)C(N)=O < C[C-]=C=C(C)C(=N)O
0.0, 7.4 ± 0.6, 10.0 ± 0.6

CCCC(C)COC=S < CCCC(C)(C=S)CO < CCC[C@@]1(C)CO[C@@H]1S
0.0, 5.2 ± 0.6, 12.6 ± 0.6

C=CC(C)OC(=O)N=O < C/C=C\COC(=O)N=O < C[C@@H]1OC2=NOC[C@H]1O2
0.0, 1.7 ± 2.1, 25.3 ± 2.1

CC1CC=C(CCl)C1 < C=C1C[C@@H](C)C[C@H]1Cl < C[C@]12C[C@H](C[C@H]1Cl)C2 < C=C(C)C(Cl)/C=C/C < C=CCC(Cl)C(=C)C
0.0, 1.2 ± 0.6, 7.9 ± 0.6, 16.1 ± 0.6, 17.4 ± 0.6